Computed reactions, easiest found (gas phase, electronic energies; products apart, ions in contact; machine-learned potential)

product, reaction energy, barrier (kcal/mol)

CC1(NCBr)CN(C[SiH3])C1
C=[NH+]C1(C)CN(C[SiH3])C1.[Br-]	+10 ± 1	22 ± 1  (dissociation)
C/C(CN(C)C[SiH3])=[NH+]\[CH-]Br	+30 ± 1	79 ± 1
C/C(CN(C)C[SiH3])=N\CBr	-1 ± 1	95 ± 1

C/C=C(S)/C(=C/F)C(C)(C)S
C[C@H]1C(=S)[C@H](C(C)(C)S)[C@H]1F	-3 ± 1	55 ± 2
C/C=C(S)/C=C/F.CC(C)=S	+17 ± 1	80 ± 1

C=C/C=C(/CO)N[SiH2]C
C/C=C\C(CO)=N\[SiH2]C	+5 ± 1	33 ± 1  ([1,5] hydrogen shift)
C=CC/C(C[O-])=[NH+]/[SiH2]C	+47 ± 1	52 ± 1  ([1,4] hydrogen shift)
C[SiH2]C/C=C/C(=N)CO	+8 ± 1	76 ± 1  ([1,5] shift of a group)

C[C@H]1C[C@@H]([SiH3])C1=C=C=O
CC(C#CC=O)CC=[SiH2]	+21 ± 1	49 ± 1
C=CC.O=C=C=C=C[SiH3]	+23 ± 1	49 ± 2  (retro-[2+2] cycloaddition)